Calculated reactions, lowest barriers found (gas phase, electronic energies; reactants and products apart; closed-shell steps only; machine-learned potential)

reaction, reaction energy, barrier (kcal/mol)
C=C=CC.CC(=O)N=S>>C=C1[C@H](C)SN2O[C@@]12C,-20.0 ± 2.1,29.6 ± 2.1
BC(=O)/C(F)=C1\CN1C>>B/C(O)=C(\F)C1=CN1C,28.6 ± 0.7,51.4 ± 0.6
BC(=O)/C(F)=C1\CN1C>>B/C(O)=C(\F)C12CN1C2,2.3 ± 0.6,69.0 ± 0.6
CC(=C=N)C(C)C(C)C>>CC(C)[C@H](C)[C@@H](C)C#N,-26.0 ± 0.6,66.9 ± 0.6
CC(=C=N)C(C)C(C)C>>CC1=[C-][NH2+]CC1C(C)C,37.4 ± 0.6,67.3 ± 2.1
N=N/C=C\S.SC1OCNS1>>N/N=C/[C@H](S)S[C@H]1OCNS1,-21.0 ± 0.8,25.9 ± 2.1
N=N/C=C\S.SC1OCNS1>>N=NC[C@H](S)S[C@H]1OCNS1,-17.8 ± 0.8,46.8 ± 0.8
CCC(C)(N)NO>>CC/C(C)=N\O.N,3.5 ± 0.5,56.3 ± 0.5
CCC(C)(N)NO>>CCC(C)([NH3+])[N-]O,57.6 ± 0.5,58.9 ± 0.5
CCC(C)(N)NO>>CCC(C)=N.NO,17.6 ± 0.5,61.2 ± 0.5
CCC(C)(N)NO>>C=C(N)CC.NO,21.9 ± 0.5,73.2 ± 0.5
CCC(C)(N)NO>>C=C(CC)NO.N,19.6 ± 0.5,77.8 ± 0.5
CCC(C)(N)NO>>C/C=C(\C)NO.N,18.5 ± 0.5,79.5 ± 0.5
CNN[C@H](N)[C@@H](N)C#CCS>>CN/N=C/C(N)C#CCS.N,10.0 ± 0.8,60.6 ± 0.8
CNN[C@H](N)[C@@H](N)C#CCS>>CNN[C@H](N)[C@@H](N)/C=C1\CS1,-8.7 ± 0.8,66.6 ± 0.8
CNN[C@H](N)[C@@H](N)C#CCS>>C=N.NC(N)C(N)C#CCS,-4.5 ± 0.8,82.4 ± 0.8
C=COSCC.COCNC=O>>CCSOC(C)N(C=O)COC,-25.4 ± 0.8,58.5 ± 0.8
C=C=C1C[C@H](N)O[C@@H]1C>>C=C=C(CC=N)C(C)O,10.2 ± 0.6,55.6 ± 0.6
C=C=C1C[C@H](N)O[C@@H]1C>>C=COC(N)CC#CC,17.5 ± 0.6,58.4 ± 0.6
C=C=C1C[C@H](N)O[C@@H]1C>>C=CC(=C)C(C)OC=N,-4.7 ± 0.6,63.7 ± 0.7
C=C=C1C[C@H](N)O[C@@H]1C>>C=C/C(=C/C)CC(N)=O,-30.9 ± 0.6,67.3 ± 0.7
C=C=C1C[C@H](N)O[C@@H]1C>>C=C=C1C=COC1C.N,15.8 ± 0.6,68.0 ± 0.6
C=C=C1C[C@H](N)O[C@@H]1C>>C=C=C(/C=C/N)C(C)O,10.5 ± 0.6,68.2 ± 0.7
C=C=C1C[C@H](N)O[C@@H]1C>>C=C=C(C=C)CC(N)O,9.9 ± 0.6,70.5 ± 0.6
C=C=C1C[C@H](N)O[C@@H]1C>>N[C@H]1C[C@]23C[C@H]2C[C@H]3O1,27.6 ± 0.6,96.4 ± 0.6
C=C=C1C[C@H](N)O[C@@H]1C>>C=C=C(C)C(C)OC=N,6.8 ± 0.6,98.7 ± 0.6
C=CSC(=C/S)/N=C(\F)CN>>NCC1(F)CC=[S+]/C(=C/S)[N-]1,13.1 ± 2.2,26.7 ± 0.8
CCC(S)(Cl)[SiH](N)N>>CC[C@](N)(S)[Si@H](N)Cl,-8.0 ± 0.6,25.9 ± 0.6
CCC(S)(Cl)[SiH](N)N>>CCC(Cl)[Si](N)(N)S,-26.9 ± 0.6,57.4 ± 0.6
CCC(S)(Cl)[SiH](N)N>>CC(S)(CCl)[SiH](N)N,-0.1 ± 0.6,66.0 ± 0.6
CCC(S)(Cl)[SiH](N)N>>C/C=C(\Cl)[SiH](N)N.S,18.1 ± 0.6,67.5 ± 2.1
CCC(S)(Cl)[SiH](N)N>>CCC(S)Cl.N=[SiH]N,49.3 ± 0.6,85.8 ± 0.6
CCC(S)(Cl)[SiH](N)N>>CC(Cl)(CS)[SiH](N)N,-0.3 ± 0.6,91.8 ± 0.6
F[C@H]1N=CC[C@]2(CONS2)S1>>N=[S+][C@]1(C[O-])CC=N[C@H](F)S1,32.2 ± 2.1,34.7 ± 2.1
C[BH-](C/C=C\N)[NH+]1C(N)C1C#N>>C[BH-]1CCC(N)NC2C(C#N)[NH+]12,-9.1 ± 0.8,53.9 ± 0.9